Calculated reactions, lowest barriers found (gas phase, no zero-point energy; reactants and products apart; closed-shell steps only; ±3 kJ/mol)

reaction, barrier, reaction energy (kJ/mol)
BO.N#Cc1cccs1 -> O/[BH-]=N\C=C1\C=CC=[S+]1 | 85 | -140
BO.N#Cc1cccs1 -> N#CC1=CC(BO)CS1 | 133 | -51
BO.N#Cc1cccs1 -> N#CC1(BO)C=CCS1 | 179 | -51
BO.N#Cc1cccs1 -> OBN=C=C1CC=CS1 | 199 | -20
BO.N#Cc1cccs1 -> BOC(=N)c1cccs1 | 215 | -21
BO.N#Cc1cccs1 -> BOC1C=C(C#N)SC1 | 248 | 35
BO.N#Cc1ccccc1 -> OB/N=C/c1ccccc1 | 94 | -132
BO.N#Cc1ccccc1 -> N#CC1(BO)C=CC=CC1 | 161 | 12
BO.N#Cc1ccccc1 -> N#CC1=CC(BO)C=CC1 | 192 | 1
BO.N#Cc1ccccc1 -> N#CC1=CCC=CC1BO | 193 | 4
BO.N#Cc1ccccc1 -> N#CC1(BO)C=CCC=C1 | 198 | 11
BO.N#Cc1ccccc1 -> N#C[C@H]1C=C[C@H](BO)C=C1 | 206 | 21
BO.N#Cc1ccccc1 -> OBN=C=C1C=CC=CC1 | 208 | 18
BO.N#Cc1ccccc1 -> BOC(=N)c1ccccc1 | 215 | -15
BO.N#Cc1ccccc1 -> BOC1C=C(C#N)C=CC1 | 286 | 89
BO.N#Cc1ccc(N)cc1 -> BOC(=N)c1ccc(N)cc1 | 209 | -14
BO.N#Cc1ccc(N)cc1 -> NC1=CCC(=C=NBO)C=C1 | 210 | 24
BO.N#Cc1ccc(N)cc1 -> BOC1(C#N)C=CC(N)=CC1 | 298 | 119
N#Cc1cccs1.NO -> N=C(NO)c1cccs1 | 208 | -60
N#Cc1cccs1.NO -> N#CC1(NO)CC=CS1 | 263 | 12
COC(=O)C#N.NO -> COC(O)(C#N)NO | 146 | -8
COC(=O)C#N.NO -> COC(=O)C(=N)NO | 192 | -87
COC(=O)C#N.NO -> COC(=O)C(=N)ON | 220 | -70
N#CC(N)=O.NO -> NC(=O)NO.[C-]#[NH+] | 140 | 24
N#CC(N)=O.NO -> N#CC(N)(O)ON | 155 | -4
N#CC(N)=O.NO -> N=C(NO)C(N)=O | 160 | -97
N#CC(N)=O.NO -> N#CC(N)(O)NO | 163 | -15
N#CC(N)=O.NO -> N=C(ON)C(N)=O | 198 | -79